[1,3] shift of a group: 6 computed examples (electronic energies, gas phase; closed-shell steps only; ±0.5 kcal/mol)

(reaction energy; kcal/mol)
BrOC1=NCC1>>O=C1CCN1Br  -31
NC1=NN1>>[NH-]C1=N[NH2+]1  9
O=C=C1SSNC1CO>>O=C1SNC(CO)C1=S  -3
CC=C=C(C)CCl>>C=C(C)/C(Cl)=C/C  -15
C=COC#CC(=S)CC>>C=CC(=C=O)C(=S)CC  -42
CN(C=S)C(C)(C)C>>CS/C=N/C(C)(C)C  4